[1,6] hydrogen shift, calculated (electronic energies, gas phase; closed-shell steps only; from a machine-learned potential)

reaction energy in eV
- C=C([SiH3])/N=C(\NO)OC → COC(/N=C(\C)[SiH3])=[NH+]/[O-]: 0.47 ± 0.03
- CCO/C(C#CCl)=C/N(C)O → CCOC(=C=CCl)/C=[N+](/C)[O-]: -0.65 ± 0.03
- C=C(C)C(=C=NO)CN → CC(C)=C(C#[N+][O-])CN: -0.38 ± 0.03
- CC(=N)C1CCC(=C=O)N1S → C=C([NH-])C1CCC(C=O)=[N+]1S: 1.36 ± 0.09